Loss of methane, calculated (gas phase, electronic energies; products apart, ions in contact; closed-shell steps only; from a machine-learned potential)

reaction energy, barrier in kcal/mol
C=C(C)[C@@H]1CNC[C@@]1(C)O → C.C=C(C)C1CNCC1=O: +7.2 ± 0.7, 86.7 ± 0.7
C/C=C(C)/C(C)=N/CC → C.C=NC(=C)/C(C)=C/C: +22.6 ± 0.6, 78.5 ± 0.6
C=C(OC)C(C)(C)N → C.C=C(OC)C(C)=N: +14.7 ± 0.6, 102.2 ± 0.6
CC(=O)Cc1ccon1 → C.O=C=Cc1ccon1: +24.7 ± 0.6, 85.3 ± 0.7
CC[B-]1(C)[SH+]N=C1NC → C.CCB1/C(=N\S)N1C: +24.2 ± 0.6, 67.5 ± 0.6
C=N[C@@](F)(C=N)[C@H](C)N → C.C=NC(F)(C=N)C=N: +22.6 ± 0.6, 89.4 ± 2.1
CC(=O)CCC(=[OH+])OC(C)(C)C → C.CC(C)(C)OC(=[OH+])CC=C=O: +46.1 ± 0.5, 98.0 ± 0.6
CCC(C)(F)/C=C(/C)O → C.CC/C(F)=C\C(C)=O: +12.6 ± 0.6, 66.6 ± 0.6
CC1=C(O)C(C)OC1 → C.Cc1cocc1O: +7.1 ± 0.3, 76.2 ± 0.3